Easiest reactions found, calculated (gas phase, electronic energies; relative to the pair in contact; products in contact; ±2 kJ/mol)

{
 "reactant": "O=S=O.O=[N+]=O",
 "reactions_kj_mol": [
  {
   "product": "N#[O+].O=S(=O)=O",
   "barrier": 219,
   "reaction_energy": -51,
   "type": "substitution at oxygen"
  },
  {
   "product": "N#[O+].O=[S+]O[O-]",
   "barrier": 258,
   "reaction_energy": 221,
   "type": "substitution at oxygen"
  }
 ]
}